Easiest reactions found, calculated (electronic energies, gas phase; products apart; closed-shell steps only; machine-learned potential)

C=CCCN(C)/C=C/C1CC1

| product | barrier (kJ/mol) | reaction energy (kJ/mol) |
|---|---|---|
| CN1CC=CCC1CC1CC1 | 200 ± 3 | -73 ± 3 |
| C=C/C=C\CN(C)CCC=C | 264 ± 9 | -11 ± 3 |
| C=CCCN(C)/C=C/C(=C)C | 293 ± 9 | -57 ± 3 |

CN(/C=C/C(F)(F)F)CCC(=O)O

| product | barrier (kJ/mol) | reaction energy (kJ/mol) |
|---|---|---|
| CN(/C=C/C(F)(F)F)CC=C(O)O | 311 ± 4 | 101 ± 4 |
| CCN(C)/C=C/C(F)(F)F.O=C=O | 321 ± 4 | -23 ± 4 |
| CN1CCC(=O)OC(C(F)(F)F)C1 | 349 ± 4 | 28 ± 4 |
| CN(/C=C/C(F)(F)F)CCO.[C-]#[O+] | 464 ± 4 | 111 ± 4 |